Calculated reactions (gas phase, no zero-point energy; relative to separate molecules; products apart, ions in contact; closed-shell steps only)

C[C:1](=C=[NH:2])CO.P/[N:3]=[CH:4]/CS>>C[C@:1](C#[N:2])(CO)[C@@H:4](CS)[NH:3]P
broken N2–H5; formed C1–C4, H5–N3
Ea = 48 ± 3 kJ/mol, reaction energy -189 ± 3 kJ/mol

C[C:1](CO)=[C:2]=N.SC/[CH:4]=N/[PH2:3]>>C[C@H:1](CO)[C:2](=N)[C@@H:4](CS)N=[PH:3]
broken P3–H5; formed C1–H5, C2–C4
Ea = 131 ± 3 kJ/mol, reaction energy -113 ± 3 kJ/mol

CC(CO)=[C:1]=[NH:2].P/N=C/C[SH:3]>>C/C(CO)=[C:1](\[NH2:2])[S:3]C/C=N/P
broken S3–H4; formed C1–S3, N2–H4
Ea = 152 ± 3 kJ/mol, reaction energy -112 ± 3 kJ/mol

C[C:1](CO)=[C:2]=N.SC/C=N/[PH2:3]>>C[CH:1](CO)[C:2](=N)[PH:3]/N=C/CS
broken P3–H4; formed C1–H4, C2–P3
Ea = 163 ± 3 kJ/mol, reaction energy -150 ± 3 kJ/mol

C[C:1](CO)=[C:2]=N.SC/C=N/[PH2:3]>>C[C:1](CO)([CH:2]=N)[PH:3]/N=C/CS
broken P3–H4; formed C1–P3, C2–H4
Ea = 168 ± 9 kJ/mol, reaction energy -155 ± 3 kJ/mol

CCN1C[C@@H]2[CH2:1][C@@:2]21[CH3:3]>>CCN1CC([CH3:1])[C:2]1=[CH2:3]
broken C1–C2, C3–H4; formed C1–H4
Ea = 265 ± 3 kJ/mol, reaction energy -61 ± 2 kJ/mol

C[CH2:1][N:2]1C[C@H]2C[C@:3]21C>>C/[CH:1]=[N:2]/C[C@H]1C[C@@H:3]1C
broken C1–H4, N2–C3; formed C3–H4
Ea = 283 ± 9 kJ/mol, reaction energy -69 ± 2 kJ/mol

CCN1[CH2:1][C@@H:2]2[CH2:3][C@:4]12C>>CCN1[CH2:1][CH2:3][CH:2]=[C:4]1C
broken C1–C2, C3–C4; formed C1–C3
Ea = 320 ± 3 kJ/mol, reaction energy -138 ± 2 kJ/mol

CC[N:1]1C[C@@H:2]2[CH2:3][C@:4]12C>>CC[N:1]1C[CH:2]=[C:4](C)[CH2:3]1
broken N1–C4, C2–C3; formed N1–C3
Ea = 372 ± 9 kJ/mol, reaction energy -117 ± 2 kJ/mol

COC/[C:1](C)=[O+]/CO[CH3:2]>>COC[CH:1](C)OC[O+]=[CH2:2]
broken C2–H3; formed C1–H3
Ea = 132 ± 2 kJ/mol, reaction energy 49 ± 2 kJ/mol

COC/C(C)=[O+:1]/[CH2:2][O:3][CH3:4]>>COC/C(C)=[O+:1]/[CH3:4].[CH2:2]=[O:3]
broken O1–C2, O3–C4; formed O1–C4
Ea = 255 ± 2 kJ/mol, reaction energy 22 ± 2 kJ/mol

COC/C(C)=[O+:1]/[CH2:2][O:3][CH3:4]>>COC/C(C)=[O+:1]\[CH3:4].[CH2:2]=[O:3]
broken O1–C2, O3–C4; formed O1–C4
Ea = 258 ± 2 kJ/mol, reaction energy 18 ± 2 kJ/mol

CO[CH2:1]/[C:2](C)=[O+]/CO[CH3:3]>>CO[CH3:1].C[C:2]1=[O+]CO[CH2:3]1
broken C1–C2, C3–H4; formed C1–H4, C2–C3
Ea = 259 ± 2 kJ/mol, reaction energy 0 ± 2 kJ/mol

COC/[C:1](=[O+]/C[O:3]C)[CH3:2]>>COC[C:1]OC[O+:3](C)[CH3:2]
broken C1–C2; formed C2–O3
Ea = 439 ± 2 kJ/mol, reaction energy 335 ± 2 kJ/mol

CO/C([O-])=[CH:1]\[C:2](=[O:3])[Cl:4]>>COC(=O)[C:1]#[C:2][OH:3].[Cl-:4]
broken C1–H5, C2–Cl4; formed O3–H5
Ea = 130 ± 2 kJ/mol, reaction energy 99 ± 2 kJ/mol

CO/[C:3]([O-])=[CH:1]\[C:2](=O)[Cl:4]>>CO[C:3](=O)/[C:2]([O-])=[CH:1]/[Cl:4]
broken C1–C3, C2–Cl4; formed C1–Cl4, C2–C3
Ea = 295 ± 2 kJ/mol, reaction energy 120 ± 2 kJ/mol

CO/C(=[CH:1]\C(=O)Cl)[O-:2]>>COC(=[C:1]=C([O-])Cl)[OH:2]
broken C1–H3; formed O2–H3
Ea = 317 ± 2 kJ/mol, reaction energy 263 ± 2 kJ/mol

C/C(=N\CO)[NH:1][C:2](C)(N)[OH:3]>>CC(=N\CO)/[N:1]=[C:2](/C)N.[OH2:3]
broken N1–H4, C2–O3; formed O3–H4
Ea = 191 ± 3 kJ/mol, reaction energy 40 ± 3 kJ/mol

C/C(=N\CO)[NH:1][C:2](C)(N)[OH:3]>>CC(=N\CO)/[N:1]=[C:2](\C)N.[OH2:3]
broken N1–H4, C2–O3; formed O3–H4
Ea = 219 ± 3 kJ/mol, reaction energy 58 ± 3 kJ/mol

C/C(=N\CO)N[C:1](C)([NH2:2])[OH:3]>>C/C(=N\CO)N[C:1](C)=[NH:2].[OH2:3]
broken C1–O3, N2–H4; formed O3–H4
Ea = 233 ± 3 kJ/mol, reaction energy 53 ± 3 kJ/mol

CC/C(=C(\CN)[CH2:2][F:3])[CH3:1]>>CCC(C(CN)=[CH2:2])=[CH2:1].[FH:3]
broken C1–H4, C2–F3; formed F3–H4
Ea = 237 ± 3 kJ/mol, reaction energy 39 ± 3 kJ/mol

C/[C:1](N)=C\[C:2]1([O:3][NH2:4])CNO1>>C[CH:1](N)/C=[C:2]1\CNO1.[O:3]=[NH:4]
broken C2–O3, N4–H5; formed C1–H5
Ea = 229 ± 3 kJ/mol, reaction energy 162 ± 3 kJ/mol

C/[C:1](N)=[CH:2]\C1(O[NH2:3])CNO1>>C[C@@:1]1(N)[CH2:2][C@@]2(CNO2)O[NH:3]1
broken N3–H4; formed C1–N3, C2–H4
Ea = 254 ± 3 kJ/mol, reaction energy -56 ± 3 kJ/mol

COC[C:1]1(Cl)C(C)=N[CH2:2]1>>COC/[C:1](Cl)=C(/C)N=[CH2:2]
broken C1–C2
Ea = 150 ± 3 kJ/mol, reaction energy 8 ± 3 kJ/mol

CO[CH2:1][C:2]1([Cl:3])CN=C1C>>CO/[CH:1]=[C:2]1/CN=C1C.[ClH:3]
broken C1–H4, C2–Cl3; formed Cl3–H4
Ea = 242 ± 3 kJ/mol, reaction energy 74 ± 3 kJ/mol

C[C:3]1=[N:2]CC1(Cl)CO[CH3:1]>>C[C@:3]12[C@](Cl)(CO[CH2:1]1)C[NH:2]2
broken C1–H4; formed C1–C3, N2–H4
Ea = 382 ± 3 kJ/mol, reaction energy -62 ± 3 kJ/mol